Easiest reactions found, calculated (electronic energies, gas phase; relative to separate molecules)

**COC(=O)/C=C/B(O)O.O=[O+][O-]**
→ COC(=O)[C@H]1OOO[C@@H]1B(O)O: Ea = 2.4 ± 0.8 kcal/mol, energy change -53.6 ± 0.8 kcal/mol
→ O=C(/C=C/B(O)O)OCOOO: Ea = 26.6 ± 2.2 kcal/mol, energy change -47.1 ± 0.9 kcal/mol
→ COC1(/C=C/B(O)O)OOOO1: Ea = 35.4 ± 0.8 kcal/mol, energy change 20.8 ± 0.9 kcal/mol

**COC(=O)/C=C/CCO.O=[O+][O-]**
→ COC(=O)[C@H]1OOO[C@@H]1CCO: Ea = 4.0 ± 0.5 kcal/mol, energy change -53.5 ± 0.5 kcal/mol
→ O=C(/C=C/CCO)OCOOO: Ea = 29.0 ± 2.1 kcal/mol, energy change -49.7 ± 0.5 kcal/mol
→ COC(=O)/C(=C/CCO)OOO: Ea = 38.5 ± 2.1 kcal/mol, energy change -47.1 ± 0.5 kcal/mol